Calculated reaction path (electronic energies, gas phase; ±0.4 kcal/mol)

CC1(Br)OCO1 → Br.C=C1OCO1 (loss of hydrogen bromide)

Reactant (Å):
C -1.1 -0.9 0.6
C -0.3 -0.1 -0.3
Br -1.2 0.1 -2.1
O 1.1 -0.4 -0.5
C 1.4 0.9 -0.3
O 0.1 1.2 0.2
H -0.4 -1.8 0.9
H -1.3 -0.4 1.5
H -2.0 -1.3 0.2
H 2.1 1.1 0.5
H 1.6 1.5 -1.2

Transition state (Å), 26.0 kcal/mol above it:
C -1.0 -0.9 0.7
C 0.1 -0.2 0.5
Br -1.4 0.0 -2.3
O 1.2 -0.5 -0.1
C 1.4 0.9 -0.2
O 0.2 1.1 0.6
H -0.9 -2.0 0.7
H -1.8 -0.5 1.3
H -1.4 -0.7 -0.5
H 2.3 1.3 0.3
H 1.3 1.3 -1.3

Product (Å), at 15.1 kcal/mol:
C -0.9 -1.0 1.0
C 0.1 -0.2 0.6
Br -1.6 0.0 -2.6
O 1.2 -0.5 -0.1
C 1.4 0.9 -0.2
O 0.2 1.1 0.6
H -0.8 -2.1 0.9
H -1.8 -0.6 1.5
H -1.5 -0.4 -1.2
H 2.3 1.2 0.4
H 1.4 1.3 -1.2

Bond lengths, start to saddle to product (Å; atoms in order): C1–H9 1.08, 1.27, 2.36; C2–Br3 2.00, 3.16, 3.56; Br3–H9 2.76, 1.88, 1.43